Isomers by computed energy, kcal/mol (gas phase, electronic energies; best shapes found)

isomer,energy
CSCNC(=O)Cc1ccco1,0.0
CSC/N=C(/O)Cc1ccco1,15.8 ± 0.8
C=C=CC(=O)CC(=O)NCSC,25.7 ± 0.9
CSCNC(=O)C=C=C/C=C\O,35.1 ± 0.9

isomer,energy
C=POCF,0.0
FP1COC1,0.6 ± 0.3
O=CPCF,12.7 ± 0.3
FCP1CO1,14.1 ± 0.3
OC/P=C\F,22.1 ± 0.3
OC/P=C/F,22.8 ± 0.3
[CH2-]/[O+]=P\CF,45.4 ± 2.0